Calculated reactions (gas phase, no zero-point energy; products apart; machine-learned potential, ±0.4 kcal/mol)

C[C:1](=O)[S:2]C#[N:3] → C[C:1](=O)[N:3]=C=[S:2] ([1,3] shift of a group): broken C1–S2; formed C1–N3; ΔE -7.1 kcal/mol   barrier 33.6 kcal/mol

O=[C:2]([CH3:1])[S:3]C#[N:4] → C(=[S:3])=[NH:4].O=[C:2]=[CH2:1] (loss of ketene): broken C1–H5, C2–S3; formed N4–H5; ΔE 22.9 kcal/mol   barrier 42.9 kcal/mol

CC(=[O:1])[S:2][C:3]#N → CC([O:1][C:3]#N)=[S:2] ([1,3] shift of a group): broken S2–C3; formed O1–C3; ΔE 22.0 kcal/mol   barrier 50.2 kcal/mol

N#CSC([CH3:1])=[O:2] → N#CSC(=[CH2:1])[OH:2] ([1,3] hydrogen shift): broken C1–H3; formed O2–H3; ΔE 18.7 kcal/mol   barrier 74.1 kcal/mol